Lowest calculated barriers found (electronic energies, gas phase; relative to separate molecules; machine-learned potential, ±1.1 kcal/mol)

product, barrier, reaction energy (kcal/mol)

# COc1ccc([SiH2]Cl)cc1.c1ccoc1
COC1=C[C@@H]2C([SiH2]Cl)=C[C@H]1[C@H]1OC=C[C@H]12	42.1	10.3  ([4+2] cycloaddition)
CO[C@]12C=C[C@]([SiH2]Cl)(C=C1)[C@@H]1C=CO[C@@H]12	43.4	21.3  ([4+2] cycloaddition)
COc1ccc([SiH2]Cl)cc1C1C=CCO1	59.6	-5.0  (addition)